Calculated reactions (electronic energies, gas phase; closed-shell steps only; from a machine-learned potential)

reactant: C[C@]1(CF)CC[C@H](Cl)N1
product: CC1(CF)CCC=N1.Cl
barrier: 82 ± 3 kJ/mol

reactant: C[C@]1(CF)CC[C@H](Cl)N1
product: CC1(CF)CC=CN1.Cl
barrier: 110 ± 3 kJ/mol

reactant: C[C@]1(CF)CC[C@H](Cl)N1
product: C/C(=C/F)CCC(N)Cl
barrier: 320 ± 3 kJ/mol

reactant: C[C@]1(CF)CC[C@H](Cl)N1
product: C=C(CF)CCC(N)Cl
barrier: 338 ± 3 kJ/mol

* * *

reactant: N=C(O)C1(CN)OP1
product: NCC1(C(N)=O)OP1
barrier: 148 ± 2 kJ/mol

reactant: N=C(O)C1(CN)OP1
product: N=C(O)/C(CN)=[PH+]/[O-]
barrier: 179 ± 9 kJ/mol

reactant: N=C(O)C1(CN)OP1
product: N=C=C(CN)OPO
barrier: 218 ± 2 kJ/mol

reactant: N=C(O)C1(CN)OP1
product: C=N.N/C(O)=C1\OP1
barrier: 273 ± 2 kJ/mol

reactant: N=C(O)C1(CN)OP1
product: N#CC1(CN)OP1.O
barrier: 286 ± 2 kJ/mol

* * *

reactant: C[C@]1(F)OC[C@@H]1CCl
product: C=C1OCC1CCl.F
barrier: 223 ± 2 kJ/mol

reactant: C[C@]1(F)OC[C@@H]1CCl
product: CC1=C(CCl)CO1.F
barrier: 223 ± 2 kJ/mol

reactant: C[C@]1(F)OC[C@@H]1CCl
product: C=CCCl.CC(=O)F
barrier: 258 ± 2 kJ/mol

reactant: C[C@]1(F)OC[C@@H]1CCl
product: C=C1COC1(C)F.Cl
barrier: 279 ± 2 kJ/mol

reactant: C[C@]1(F)OC[C@@H]1CCl
product: C/C(F)=C\CCl.C=O
barrier: 281 ± 2 kJ/mol

reactant: C[C@]1(F)OC[C@@H]1CCl
product: C[C@]1(F)OCC[C@@H]1Cl
barrier: 289 ± 2 kJ/mol

reactant: C[C@]1(F)OC[C@@H]1CCl
product: C=C(F)C(CO)CCl
barrier: 292 ± 2 kJ/mol

* * *

reactant: OCC(CS)Oc1ccccc1
product: O=C1C=CC=CC1.OC/C=C/S
barrier: 231 ± 4 kJ/mol

reactant: OCC(CS)Oc1ccccc1
product: OC/C=C/S.Oc1ccccc1
barrier: 294 ± 4 kJ/mol

reactant: OCC(CS)Oc1ccccc1
product: OC[C@H]1CS[C@@H]2C=CC=C[C@H]2O1
barrier: 313 ± 9 kJ/mol

reactant: OCC(CS)Oc1ccccc1
product: C=C(CS)Oc1ccccc1.O
barrier: 318 ± 4 kJ/mol

* * *

reactant: O=C1OSC(=O)C1F
product: O=C=C(F)C(=O)OS
barrier: 240 ± 3 kJ/mol

reactant: O=C1OSC(=O)C1F
product: O=C=C(F)C(=O)SO
barrier: 274 ± 2 kJ/mol

reactant: O=C1OSC(=O)C1F
product: O=C1SC1F.O=C=O
barrier: 292 ± 9 kJ/mol

reactant: O=C1OSC(=O)C1F
product: O=C(F)C1SOC1=O
barrier: 298 ± 2 kJ/mol

reactant: O=C1OSC(=O)C1F
product: O=c1soc(O)c1F
barrier: 329 ± 3 kJ/mol

reactant: O=C1OSC(=O)C1F
product: O=c1osc(O)c1F
barrier: 332 ± 3 kJ/mol

* * *

reactant: CC(CO)C(F)F
product: C/C(=C\F)CO.F
barrier: 287 ± 2 kJ/mol

reactant: CC(CO)C(F)F
product: C=C(C)C(F)F.O
barrier: 298 ± 2 kJ/mol

reactant: CC(CO)C(F)F
product: C=CC(F)F.CO
barrier: 375 ± 2 kJ/mol

reactant: CC(CO)C(F)F
product: C=O.CCC(F)F
barrier: 403 ± 2 kJ/mol

reactant: CC(CO)C(F)F
product: CC(C=O)C(F)F.[H][H]
barrier: 407 ± 2 kJ/mol

reactant: CC(CO)C(F)F
product: CCC(O)C(F)F
barrier: 452 ± 2 kJ/mol